Retro-[4+2] cycloaddition, calculated reaction energy (gas phase, electronic energies; products apart; closed-shell steps only; ±0.6 kcal/mol)

reaction energy in kcal/mol
- CC1=N[C@](N)(Cl)SC[C@@H]1C → C/C=C(C)/N=C(\N)Cl.C=S: +40.1
- N#CC1=C[C@H]2CC[C@@]12N → C=C.N#CC1=C(N)C=C1: +46.1
- C#CCC1=C=NCOC1 → C#CCC#CN=C.C=O: +14.0
- CN1C=CCCC1 → C=C.C=C/C=N/C: +36.8
- C#CCC1=C=NCOC1 → C#CCC(=C)C#N.C=O: -30.1
- CC1=NC(=O)N=CC1 → C=CN=C=O.CC#N: +11.9
- C[C@H]1C(F)=CON[C@H]1Cl → C/C=C(/F)C=O.N=CCl: -13.7
- C=C1OCC=C=C1C(C)C → C=C=O.C=CC#CC(C)C: -0.4
- CC1CCC(S)=CS1 → C=C(S)C=S.C=CC: +42.2
- C=NC1=C(C)CCCC1=S → C=C.C=NC(=C=S)C(=C)C: +55.5